Computed reactions, easiest found (gas phase, electronic energies; relative to separate molecules; products apart, ions in contact; ±4 kJ/mol)

{"reactant": "C=P(C)(C)C.Oc1ccco1", "reactions_kj_mol": [{"product": "CP(C)(C)(C)Oc1ccco1", "reaction_energy": -126, "barrier": -61, "type": "addition"}, {"product": "C=P(C)(C)CC1(O)C=CCO1", "reaction_energy": -39, "barrier": 245, "type": "addition"}]}

---

{"reactant": "O=[N+]([O-])O.OCCc1ccco1", "reactions_kj_mol": [{"product": "OCC[C@]12OC=C[C@H]1ON(O)O2", "reaction_energy": 10, "barrier": 154, "type": "[3+2] cycloaddition"}]}

---

{"reactant": "C=[N+](C)[O-].CP(C)c1ccco1", "reactions_kj_mol": [{"product": "C=NC.CP(C)(=O)c1ccco1", "reaction_energy": -269, "barrier": 151, "type": "substitution at oxygen"}, {"product": "C=[N+](C)O/C=C\\C=C(/[O-])P(C)C", "reaction_energy": 168, "barrier": 317}]}

---

{"reactant": "C=[N+](C)[O-].c1ccoc1", "reactions_kj_mol": [{"product": "CN1C[C@H]2C=CO[C@H]2O1", "reaction_energy": -90, "barrier": 84, "type": "[3+2] cycloaddition"}, {"product": "C=[N+]([O-])CC1C=CCO1", "reaction_energy": -21, "barrier": 253, "type": "addition"}, {"product": "CN1CC(C=O)C=CO1", "reaction_energy": -70, "barrier": 305}]}

---

{"reactant": "C=[N+](C)[O-].c1ccc(-c2ccco2)cc1", "reactions_kj_mol": [{"product": "CN1C[C@]2(c3ccco3)C=CC=C[C@@H]2O1", "reaction_energy": 29, "barrier": 128, "type": "cycloaddition"}]}

---

{"reactant": "C=[N+](C)[O-].Oc1ccco1", "reactions_kj_mol": [{"product": "CN1C[C@]2(O)OC=C[C@@H]2O1", "reaction_energy": -86, "barrier": 68, "type": "[3+2] cycloaddition"}, {"product": "CN1C[C@H]2C=CO[C@@]2(O)O1", "reaction_energy": -119, "barrier": 69, "type": "[3+2] cycloaddition"}, {"product": "CN1C[C@H]2OC(O)=C[C@H]2O1", "reaction_energy": -92, "barrier": 70, "type": "[3+2] cycloaddition"}, {"product": "CN1C[C@H]2C=C(O)O[C@H]2O1", "reaction_energy": -111, "barrier": 84, "type": "[3+2] cycloaddition"}, {"product": "CN(O)Cc1ccoc1O", "reaction_energy": -105, "barrier": 126, "type": "addition"}]}

---

{"reactant": "C=[N+](C)[O-].ClCc1ccco1", "reactions_kj_mol": [{"product": "CN1C[C@H]2C=CO[C@@]2(CCl)O1", "reaction_energy": -97, "barrier": 84, "type": "[3+2] cycloaddition"}, {"product": "CN1C[C@H]2C=C(CCl)O[C@H]2O1", "reaction_energy": -94, "barrier": 89, "type": "[3+2] cycloaddition"}, {"product": "C=[N+](C)OCc1ccco1.[Cl-]", "reaction_energy": 39, "barrier": 144, "type": "substitution at carbon"}, {"product": "CN1CC(C=O)C=C(CCl)O1", "reaction_energy": -72, "barrier": 276}]}

---

{"reactant": "C=[N+](C)[O-].CC(=O)Cc1ccco1", "reactions_kj_mol": [{"product": "CC(=O)CC1=C[C@H]2ON(C)C[C@H]2O1", "reaction_energy": -75, "barrier": 72, "type": "[3+2] cycloaddition"}, {"product": "CC(=O)CC1=C[C@H]2CN(C)O[C@H]2O1", "reaction_energy": -101, "barrier": 82, "type": "[3+2] cycloaddition"}, {"product": "C=NC.CC1(Cc2ccco2)OO1", "reaction_energy": 150, "barrier": 201}, {"product": "CC(=O)CC(=O)C1C=CON(C)C1", "reaction_energy": -83, "barrier": 296}]}

---

{"reactant": "C=[N+](C)[O-].COc1ccc(-c2ccco2)cc1", "reactions_kj_mol": [{"product": "COc1ccc(C2=C[C@H]3ON(C)C[C@H]3O2)cc1", "reaction_energy": -72, "barrier": 68, "type": "[3+2] cycloaddition"}]}

---

{"reactant": "C=[N+](C)[O-].O=C(O)c1ccco1", "reactions_kj_mol": [{"product": "CN(O)COC(=O)c1ccco1", "reaction_energy": -52, "barrier": 60, "type": "addition"}, {"product": "CN1C[C@]2(C(=O)O)OC=C[C@@H]2O1", "reaction_energy": -57, "barrier": 68, "type": "[3+2] cycloaddition"}, {"product": "CN(O)Cc1ccoc1C(=O)O", "reaction_energy": -94, "barrier": 137, "type": "addition"}, {"product": "CN(O)Cc1coc(C(=O)O)c1", "reaction_energy": -91, "barrier": 145, "type": "addition"}, {"product": "C=NO.COC(=O)c1ccco1", "reaction_energy": -5, "barrier": 262}]}

---

{"reactant": "C=[N+](C)[O-].Clc1ccco1", "reactions_kj_mol": [{"product": "CN1C[C@]2(Cl)OC=C[C@@H]2O1", "reaction_energy": -87, "barrier": 69, "type": "[3+2] cycloaddition"}]}

---

{"reactant": "C=[N+](C)[O-].c1coc(C2CC2)c1", "reactions_kj_mol": [{"product": "CN(O)Cc1ccoc1C1CC1", "reaction_energy": -92, "barrier": 125, "type": "addition"}, {"product": "CN(O)C[C@H]1C[C@H]1c1ccco1", "reaction_energy": -90, "barrier": 175, "type": "addition"}, {"product": "CN1CO/C(C2CC2)=C\\C=C/O1", "reaction_energy": 5, "barrier": 303}]}